[1,5] shift of a group: 10 computed examples (gas phase, no zero-point energy; closed-shell steps only)

reaction energy, barrier in eV
CC(=C\O)/C(/C=N\CCl)=C\F → C=N/C=C(/C(C)=C/O)C(F)Cl: -0.25 ± 0.03, 1.42 ± 0.03
NC1C=NC=C=C1Cl → N[C@H]1C#CC=N[C@@H]1Cl: 0.46 ± 0.02, 1.83 ± 0.03
CN=C=C(N=O)[SiH](N)N=S → CO/N=C(\C#N)[SiH](N)N=S: -1.05 ± 0.09, 1.98 ± 0.09
C1=CC=CCCN=1 → C=C/C=C\C1=NC1: 0.39 ± 0.02, 2.00 ± 0.02
C/C=N/C1=CC1N → CC(N)N=C1C=C1: 0.02 ± 0.02, 2.01 ± 0.02
C=C/C=C(\F)CS → C=C(F)/C=C\CS: 0.07 ± 0.02, 2.66 ± 0.09
C=CC(C)N/C=C\[N+](=O)[O-] → C=CC(C)O/[N+]([O-])=C\C=N: 0.80 ± 0.03, 3.03 ± 0.03
C=C1N=NCC1=N → C=N/N=C1/CC1=N: 2.09 ± 0.02, 3.17 ± 0.02
C=CC1C(Br)=C1C#CC(=N)N → C=CC(=C=C1C=C1Br)C(=N)N: 0.31 ± 0.03, 3.27 ± 0.04
C=C1C(=O)CCC=C1C → C=C/C(C)=C1/CCC1=O: 0.98 ± 0.02, 3.45 ± 0.09